Calculated relative energies of isomers, kcal/mol (gas phase, no zero-point energy; best shapes found; ±0.7 kcal/mol)

CN(C#CCO)C(=O)CCl < CO/C(CCl)=N/C#CCO < CO/C(CCl)=N/C=C1\CO1 < C=C(N=C=C(Cl)CO)OC < C=C=C=NC(O)(CCl)OC
0.0, 12.6, 18.4, 18.6, 18.8

C=C1O[C@@H](F)[C@H](F)C[C@@H]1O < C[C@@]12O[C@@H](F)[C@H](F)C[C@@H]1O2 < CC(=O)C(O)C/C(F)=C/F < C=C(C=O)O[C@@H](F)[C@@H](C)F < C=C(F)[C@@H](O)C[C@@H](F)C=O < C#C[C@@H](O)C[C@@H](F)[C@@H](O)F
0.0, 1.7, 4.5, 6.1, 8.0, 25.0